Isomers by computed energy, kJ/mol (gas phase, no zero-point energy; best shapes found; ±1.8 kJ/mol)

CCC(/C=C/Br)CC=N < CC[C@H](/C=C/Br)[C@@H]1CN1 < CC[C@H]1[C@@H]2CN2[C@@H]1CBr
0, 65, 85

---

C=CC1(SC)CNC1=C=O < C=C[C@]1(SC)CN2C(=O)[C@@H]21 < CS[C@]12CN=C1C(=O)[C@H]2C
0, 24, 43

---

CC(=O)CC(C)C(=O)C(C)C < C=C(C)OC(C)(C)C(=O)CC < C=C1COC(CC)C(C)(C)O1 < CCC(OCC(C)=O)=C(C)C < C=C(C)OC(C)(C)/C(O)=C/C
0, 83, 101, 111, 137

---

CCOC1(C)CC=C(C)O1 < C=C(C/C=C(/C)O)OCC < CCO[C@@H]1C[C@@H](C(C)=O)C1 < CCO[C@]12C[C@H]1[C@@](C)(O)C2
0, 50, 51, 139